Lowest calculated barriers found (gas phase, electronic energies; products apart; ±2 kJ/mol)

Reactions of C=NC(Cl)(CC)CO

| product | barrier (kJ/mol) | reaction energy (kJ/mol) |
|---|---|---|
| CCC1=NCOC1.Cl | 107 | +13 |
| C=N/C(=C\O)CC.Cl | 148 | +56 |
| C=N/C(=C/C)CO.Cl | 172 | +93 |
| C=O.CC/C(Cl)=N/C | 209 | +68 |
| CCC1(Cl)COCN1 | 252 | -25 |
| C=NC(C)(CO)CCl | 288 | +21 |

Reactions of CCCSC(=N)O

| product | barrier (kJ/mol) | reaction energy (kJ/mol) |
|---|---|---|
| CCCSC(N)=O | 136 | -68 |
| CCCS.N=C=O | 193 | +14 |
| C=CC.NC(O)=S | 221 | +43 |
| CCCSC#N.O | 274 | +45 |
| CCCS.N#CO | 299 | +118 |
| NC1(O)CCCS1 | 382 | -20 |
| CC1CSC1=N.O | 416 | +61 |